Calculated reaction energies (gas phase, no zero-point energy; products apart; from a machine-learned potential, ±0.6 kcal/mol)

COC/C=C(/C)C(F)S

| product | reaction energy (kcal/mol) | kind |
|---|---|---|
| COC/C=C(/C)C=S.F | +7.3 | loss of hydrogen fluoride |
| C=C[C@@H](C)[C@@H](F)S.C=O | +9.0 | loss of formaldehyde |
| COCC[C@@]1(C)S[C@H]1F | -4.5 |  |
| CO/C=C/C(C)=C\F.S | +11.2 | loss of hydrogen sulfide |
| CO/C=C/C(C)=C\S.F | +1.7 | loss of hydrogen fluoride |
| COCC(F)/C(C)=C\S | -2.8 | [1,3] shift of a group |